Computed reactions and their energies (gas phase, no zero-point energy; reactants and products apart; from a machine-learned potential, ±0.012 eV)

Reactions of CO/C=C/C=O.O
→ COC(O)/C=C\O: reaction energy -0.31 eV
→ CO/C=C/C(O)O: reaction energy -0.18 eV
→ COC(O)CC=O: reaction energy -0.56 eV
→ COC(O)/C=C/O: reaction energy -0.13 eV
→ CO.O=C/C=C/O: reaction energy +0.24 eV
→ COCC(O)C=O: reaction energy -0.19 eV